Lowest calculated barriers found (gas phase, electronic energies; relative to separate molecules; ±0.6 kcal/mol)

CC#CC1(C)C=C1S

| product | reaction energy (kcal/mol) | barrier (kcal/mol) | kind |
|---|---|---|---|
| CC=C=C(C)C=C=S | -30.0 | 21.1 |  |
| CC#C/C(C)=C/C=S | -36.6 | 48.6 |  |
| CC#CC(C)C=C=S | -26.0 | 49.0 |  |

CC(N)(N)CO.OCC1=C2CP12

| product | reaction energy (kcal/mol) | barrier (kcal/mol) | kind |
|---|---|---|---|
| CC(N)(N)COP1CC=C1CO | -73.5 | 19.6 |  |